Isomers, calculated energies in kcal/mol (electronic energies, gas phase; best shapes found; ±0.7 kcal/mol)

| isomer | energy |
|---|---|
| CC(C)[C@H]1O[SiH2][C@@H](C)N1C | 0.0 |
| C/C(=C\N(C)C(C)[SiH3])CO | 53.5 |
| C[C@@H]1CO[C@H]1N(C)[C@H](C)[SiH3] | 57.0 |

| isomer | energy |
|---|---|
| CSSC1=NSCC1 | 0.0 |
| CSN1SCCC1=S | 12.2 |
| CSN1SCC=C1S | 26.3 |

| isomer | energy |
|---|---|
| CC(=O)CC(=O)SCCCl | 0.0 |
| O=CCCC(=O)SCCCl | 3.6 |
| O=C(/C=C/CO)SCCCl | 16.3 |
| O=C(CC1CO1)SCCCl | 28.1 |
| O/C(=C/C1CO1)SCCCl | 48.2 |

| isomer | energy |
|---|---|
| CP(C)CSC(=O)CC=O | 0.0 |
| CP(C)CSC(=O)/C=C/O | 2.3 |
| CP(C)CS/C(O)=C/C=O | 3.0 |
| CP(CS)CC(=O)CC=O | 7.5 |

| isomer | energy |
|---|---|
| CC(=N)C(C)C(C)=O | 0.0 |
| CC1=NO[C@@H](C)[C@H]1C | 27.5 |
| C=CC(C)/C(C)=N\O | 43.2 |
| C=C1NO[C@@H](C)[C@H]1C | 45.2 |
| CC/C(C)=C(/C)N=O | 52.4 |
| C[C@@H]1[C@H](C)[C@]1(C)N=O | 61.4 |

| isomer | energy |
|---|---|
| CPCC(=O)C(C)C | 0.0 |
| CP/C=C(\O)C(C)C | 7.7 |
| C/P=C/C(O)C(C)C | 16.6 |

| isomer | energy |
|---|---|
| C#CCCSC(=O)CON=O | 0.0 |
| C#CCCSC(=O)C[N+](=O)[O-] | 0.2 |
| C#CCCSC(=O)/C=[N+](/[O-])O | 4.5 |
| C#CCCSC(=O)O[N+](=C)[O-] | 12.9 |
| C#CCCS(=O)C(=O)CN=O | 21.4 |

| isomer | energy |
|---|---|
| CCCOP(=O)(OC)OC | 0.0 |
| COP1(O)(OC)CCCO1 | 29.9 |
| CCC1OP1(O)(OC)OC | 47.4 |
| CO[PH]1(OC)OCCCO1 | 47.6 |
| CCCOP1(O)(OC)CO1 | 48.9 |

| isomer | energy |
|---|---|
| CCSC(C)=O | 0.0 |
| CC(=O)CCS | 6.8 |
| CCOC(C)=S | 11.9 |
| CC1(O)CCS1 | 15.3 |
| C=C(O)SCC | 21.1 |

| isomer | energy |
|---|---|
| C[Si](C)(C)CC(=O)SCS | 0.0 |
| C[Si](C)(C)CC(=S)OCS | 13.0 |
| C[Si](C)(C)CC1(O)SCS1 | 15.8 |
| C[Si](C)(C)/C=C(\O)SCS | 21.3 |